Reactions found by calculation (electronic energies, gas phase; products apart; closed-shell steps only; machine-learned potential)

CCO[C@]1(C)C[O:1][C@H:2]1[CH3:3] → CCOC(C)(C[OH:1])[CH:2]=[CH2:3] (rearrangement): broken O1–C2, C3–H4; formed O1–H4; activation energy 64.7 ± 0.4 kcal/mol   reaction energy -5.1 ± 0.4 kcal/mol

CCO[C@:1]1(C)[CH2:2][O:3][C@H:4]1C → CCO[C:1](C)=[CH2:2].C[CH:4]=[O:3] (retro-[2+2] cycloaddition): broken C1–C4, C2–O3; activation energy 72.1 ± 2.0 kcal/mol   reaction energy +0.5 ± 0.4 kcal/mol

CC1(C)N(S)C[O:3][CH2:2][NH:1]1 → CC(C)(N(S)C[OH:3])[N:1]=[CH2:2] (rearrangement): broken N1–H4, C2–O3; formed O3–H4; activation energy 59.2 ± 0.6 kcal/mol   reaction energy +15.3 ± 0.6 kcal/mol

C[C:1]1(C)[NH:2]COC[N:3]1S → C[C:1](C)=[N:2]COC[NH:3]S (rearrangement): broken C1–N3, N2–H4; formed N3–H4; activation energy 63.8 ± 0.6 kcal/mol   reaction energy +12.8 ± 0.6 kcal/mol

C[C:1]1([CH3:2])N(S)COC[NH:3]1 → C[C:1](N(S)COC[NH2:3])=[CH2:2] (rearrangement): broken C1–N3, C2–H4; formed N3–H4; activation energy 80.6 ± 0.6 kcal/mol   reaction energy +15.3 ± 0.7 kcal/mol

C[C:1]1([CH3:2])N(S)COC[NH:3]1 → C[C:1]1=[N:3]COCN1S.[CH4:2] (loss of methane): broken C1–C2, N3–H4; formed C2–H4; activation energy 93.2 ± 0.6 kcal/mol   reaction energy +9.0 ± 0.7 kcal/mol

NN1CCC([CH2:2][NH2:3])=C([CH3:1])C1 → NN1CCC(=[CH2:2])C(=[CH2:1])C1.[NH3:3] (loss of ammonia): broken C1–H4, C2–N3; formed N3–H4; activation energy 59.4 ± 0.7 kcal/mol   reaction energy +14.8 ± 0.7 kcal/mol

CC1=C(CN)CCN([NH2:1])[CH2:2]1 → CC1=C(CN)CCN([NH3+:1])[CH-:2]1 ([1,3] hydrogen shift): broken C2–H3; formed N1–H3; activation energy 76.5 ± 0.7 kcal/mol   reaction energy +67.8 ± 0.7 kcal/mol

C[C:1]1=[C:2](CN)CCN([NH2:3])C1 → C[C@@H:1]1CN2CC[C@@:2]1(CN)[NH:3]2 (rearrangement): broken N3–H4; formed C1–H4, C2–N3; activation energy 77.5 ± 0.7 kcal/mol   reaction energy -5.1 ± 0.7 kcal/mol

CC1=C(CN)CC[N:1]([NH2:2])[CH2:3]1 → CC(=C(CN)CC[N:1]=[NH:2])[CH3:3] (rearrangement): broken N1–C3, N2–H4; formed C3–H4; activation energy 119.8 ± 0.7 kcal/mol   reaction energy +11.8 ± 0.7 kcal/mol

CC[C:1]1(ON)[NH:2]SCC[O:3]1 → CC/[C:1](ON)=[N:2]\SCC[OH:3] (rearrangement): broken C1–O3, N2–H4; formed O3–H4; activation energy 53.8 ± 0.7 kcal/mol   reaction energy +3.2 ± 0.7 kcal/mol

CC[C:1]1(ON)[NH:2]SCC[O:3]1 → CC/[C:1](ON)=[N:2]/SCC[OH:3] (rearrangement): broken C1–O3, N2–H4; formed O3–H4; activation energy 58.0 ± 0.7 kcal/mol   reaction energy +6.2 ± 0.7 kcal/mol

C[CH2:1][C:2]1([O:3]N)NSCCO1 → C/[CH:1]=[C:2]1/NSCCO1.N[OH:3] (fragmentation): broken C1–H4, C2–O3; formed O3–H4; activation energy 63.5 ± 0.7 kcal/mol   reaction energy +28.0 ± 0.7 kcal/mol